Addition, calculated barrier and reaction energy (gas phase, no zero-point energy; relative to separate molecules; closed-shell steps only)

(barrier, reaction energy; kcal/mol)
C=CSN1CS1.Cc1oc(=O)sc1O>>C[C@@H](SN1CS1)[C@@]1(C)OC(=O)SC1=O  13.4 ± 1.0  -43.6 ± 1.0
C/C=C1/CC1=N.CNC(S)CCl>>CCC1=C(NSC(CCl)NC)C1  52.1 ± 2.2  -6.8 ± 0.8
CC1=C(CS)C1.ClC1C=CC=C1>>C=C1C[C@@]1(CS)[C@@H]1C=C[C@H](Cl)C1  31.2 ± 0.8  -35.5 ± 0.8
C=C/C=C/C.C=CC1=NNC1>>C=CC(C=C)CCC1=NNC1  35.0 ± 0.8  -15.2 ± 0.8
CP1NC1C#N.NC(=S)C=O>>CP1NC1=C=NC(N)(S)C=O  47.8 ± 0.8  34.2 ± 0.8
CC1C=CPS1.O[C@@]12C[C@@H]1N2F>>C[C@@H]1SPC[C@@H]1O[C@@]12C[C@@H]1N2F  48.1 ± 0.8  -21.1 ± 0.9
C#CN=C.CC(O)ONO>>C=NC(=C)ONOC(C)O  43.0 ± 0.8  -39.1 ± 0.7
OC(O)C1=CC1.S=NCCS>>OC(O)C1(S/N=C\CS)CC1  4.8 ± 2.1  -73.2 ± 2.1
C/C(Br)=N\CN.N#CC1=CNS1>>C=C(Br)N(CN)C(=N)C1=CNS1  39.2 ± 0.8  -0.1 ± 0.8
C#CC(C)(F)Br.C/N=C/CC#N>>C=N[C@@H](CC#N)C(=C)[C@@](C)(F)Br  32.1 ± 0.8  -40.2 ± 0.8